Isomers, calculated energies in kcal/mol (electronic energies, gas phase; best shapes found; from a machine-learned potential)

| isomer | energy |
|---|---|
| C=C(F)CC(O)=C=O | 0.0 |
| O[C@@H]1[C]O[C@@]2(F)C[C@@H]12 | 44.4 ± 0.6 |
| OC#COC1(F)CC1 | 48.8 ± 0.6 |

| isomer | energy |
|---|---|
| C=C(C)C(=S)OC(C)N(C)O | 0.0 |
| C=C(C)C(=S)CC(O)N(C)O | 3.4 ± 0.8 |
| C=C(C)[C@@]1(S)C[C@H](N(C)O)O1 | 15.8 ± 0.8 |

| isomer | energy |
|---|---|
| CC1=CC=CC1=O | 0.0 |
| C=C1C=CC=C1O | 7.4 ± 2.0 |
| CC1=C(O)C=C=C1 | 70.2 ± 2.0 |
| CC1=CC=C=C1O | 72.1 ± 2.0 |
| CC1=C(O)C#CC1 | 87.6 ± 2.0 |

| isomer | energy |
|---|---|
| CC(=O)C1C=NCC(C)=C1 | 0.0 |
| C=C1O[C@@]2(C)CN=C[C@@H]1C2 | 2.5 ± 0.7 |
| CC(=O)[C@@H]1[C@@H]2N=C[C@H](C)[C@@H]21 | 12.2 ± 0.7 |
| CC1=CN=C[C@@H]2[C@H]1[C@]2(C)O | 12.7 ± 0.7 |
| CC(=O)C1=CN2CC2(C)C1 | 12.9 ± 0.7 |
| C=C1CN[C@H]2[C@@H](C(C)=O)[C@@H]12 | 20.0 ± 0.7 |